Calculated relative energies of isomers, kcal/mol (gas phase, no zero-point energy; best shapes found; from a machine-learned potential)

isomer,energy
C[C@H]1OC[C@@](N)(O)S1,0.0
C[C@H]1OC[C@](N)(S)O1,4.1 ± 0.6
C[C@H]1N[C@@](O)(S)CO1,4.2 ± 0.6
C=COCC(N)(O)S,18.6 ± 0.6
C=COCC([NH3+])(O)[S-],32.0 ± 0.6

isomer,energy
CC(=N)C1=NC(=C=O)CC1,0.0
Cc1[nH]c(=O)n2c1CC[C]2,9.6 ± 0.7
C=c1[n-]c(=C)c(=O)[nH+]c1C,19.4 ± 2.1
Cc1[nH]c(=O)c2nc1CC2,65.7 ± 0.7

isomer,energy
CC(C#N)ON=O,0.0
N#CC1CONO1,17.9 ± 0.5
N=C=CCON=O,23.4 ± 0.5

isomer,energy
CC1=NC(O)PC=C1F,0.0
C=C(F)/C(C)=N\C1OP1,22.1 ± 0.7
CC1=C(F)CPC2ON12,48.5 ± 0.7

isomer,energy
COCO/C=N\[SiH2]C,0.0
C=NC[SiH2]OCOC,1.3 ± 0.6
[SiH3]CNC1COCO1,22.2 ± 0.6
COCO/C=N\C[SiH3],29.0 ± 0.6

isomer,energy
C/N=C/C(C)=O,0.0
C=C(O)/C=N/C,4.7 ± 0.4
C=N/C=C(\C)O,9.4 ± 0.4
C=C([O-])/C=[NH+]/C,24.0 ± 0.4

isomer,energy
CCCSC1(C)COC(=O)N1,0.0
CCCSC(C)(CO)N=C=O,14.9 ± 0.8
CCCSC(=O)/N=C(\C)CO,16.6 ± 0.8

isomer,energy
C[C@@H](C#N)[C@H](C)OC=O,0.0
C/C=C(\C)C(=N)OC=O,13.1 ± 0.6
CC(=C=N)C(C)OC=O,25.5 ± 0.6

isomer,energy
C=C(C)N(C=O)C1(C=S)CC1,0.0
CC(C)=NC(OC=S)=C1CC1,23.2 ± 0.8
C=C(C)N1C(OC=S)C12CC2,39.6 ± 0.8
CC(C)=NC(OC=S)C1=CC1,41.4 ± 0.8

isomer,energy
C=CCC(=O)CCl,0.0
C=CCC(Cl)C=O,3.5 ± 0.5
C=C/C=C(/Cl)CO,9.7 ± 0.5
C=CCC1(Cl)CO1,22.3 ± 0.5